Computed activation energies (electronic energies, gas phase; relative to separate molecules; closed-shell steps only)

C[N:4](C)[CH3:3].C[Si:1](Cl)(CN)[CH3:2]>>C[Si:1](Cl)(CN)[N:4](C)C.[CH3:2][CH3:3]
broken Si1-C2, C3-N4; formed Si1-N4, C2-C3
barrier 106.0 ± 2.1 kcal/mol

CO[OH:3].C[Si:1](Cl)(CCCl)[CH3:2]>>CO[O:3][Si:1](C)(Cl)CCCl.[CH4:2]
broken Si1-C2, O3-H4; formed Si1-O3, C2-H4
barrier 43.2 ± 0.7 kcal/mol

CO[OH:3].C[Si:2](C)(Cl)[CH2:1]CCl>>CO[O:3][Si:2](C)(C)Cl.ClC[CH3:1]
broken C1-Si2, O3-H4; formed C1-H4, Si2-O3
barrier 49.1 ± 0.7 kcal/mol